Computed reactions and their energies (gas phase, electronic energies; reactants and products apart; from a machine-learned potential)

**CC(C)(N)C1(NO)CO1**

| product | reaction energy (kJ/mol) | kind |
|---|---|---|
| CC(C)(N)/C(CO)=N\O | -86 ± 3 |  |
| CC(C)(N)/C(CO)=[NH+]\[O-] | -47 ± 3 |  |
| CC(C)(N)/C(CO)=N/O | -87 ± 3 |  |
| CC(C)([NH3+])[C-]1CO1.N=O | 429 ± 9 |  |

**C=CCC(C)F.CC(S)SC=O**

| product | reaction energy (kJ/mol) | kind |
|---|---|---|
| C[C@H](F)/C=C/C[C@H](O)S[C@@H](C)S | -33 ± 4 | addition |
| C[C@@H](SC=O)SCCC[C@@H](C)F | -101 ± 4 | addition |
| C[C@@H](SC=O)S[C@@H](C)C[C@@H](C)F | -99 ± 4 | addition |
| C[C@H](F)C[C@H](C)C(=O)S[C@@H](C)S | -128 ± 4 | addition |